Lowest calculated barriers found (gas phase, electronic energies; products apart, ions in contact; closed-shell steps only; from a machine-learned potential)

{
 "reactant": "N#CC1=NBC(Br)C1",
 "reactions_kcal_mol": [
  {
   "product": "N#CC1=NB(Br)CC1",
   "barrier": 31,
   "reaction_energy": -34,
   "error": 1
  },
  {
   "product": "C=C/C(C#N)=N\\BBr",
   "barrier": 35,
   "reaction_energy": -17,
   "error": 1
  },
  {
   "product": "B/N=C(C#N)\\C=C/Br",
   "barrier": 67,
   "reaction_energy": 17,
   "error": 1
  }
 ]
}

---

{
 "reactant": "COC([O-])(OC)OCc1ccc(F)cc1",
 "reactions_kcal_mol": [
  {
   "product": "COC(=O)OCc1ccc(F)cc1.[CH2-]O",
   "barrier": 79,
   "reaction_energy": 57,
   "error": 1
  }
 ]
}

---

{
 "reactant": "C=C=C(C)C(S)C(Cl)=C=C",
 "reactions_kcal_mol": [
  {
   "product": "C=C(CC#CC)/C(Cl)=C/S",
   "barrier": 31,
   "reaction_energy": -19,
   "error": 1,
   "type": "[3,3] sigmatropic shift"
  },
  {
   "product": "C=C=C(C)[C@H]1S[C@@]1(Cl)C=C",
   "barrier": 36,
   "reaction_energy": -16,
   "error": 1
  },
  {
   "product": "C=C=C(Cl)C=S.CC#CC",
   "barrier": 38,
   "reaction_energy": 18,
   "error": 1
  },
  {
   "product": "C=C=C(Cl)C1SC(C)=C1C",
   "barrier": 55,
   "reaction_energy": -20,
   "error": 2
  },
  {
   "product": "C#C[C@]1(C)[C@H](S)[C@@]1(Cl)C=C",
   "barrier": 59,
   "reaction_energy": -3,
   "error": 1
  }
 ]
}

---

{
 "reactant": "O=NP(S)O/C=C1/NOC1O",
 "reactions_kcal_mol": [
  {
   "product": "O=[NH+]P([S-])O/C=C1/NOC1O",
   "barrier": 16,
   "reaction_energy": -1,
   "error": 2,
   "type": "[1,3] hydrogen shift"
  },
  {
   "product": "N=C=COP(S)N=O.O=CO",
   "barrier": 25,
   "reaction_energy": -37,
   "error": 2,
   "type": "retro-[2+2] cycloaddition"
  },
  {
   "product": "O=C[C@]1(O/N=P\\S)NO[C@@H]1O",
   "barrier": 29,
   "reaction_energy": -13,
   "error": 2,
   "type": "[3,3] sigmatropic shift"
  },
  {
   "product": "O=C/C(=C\\OP(S)N=O)NO",
   "barrier": 41,
   "reaction_energy": -15,
   "error": 2
  }
 ]
}

---

{
 "reactant": "OCC(F)CBr",
 "reactions_kcal_mol": [
  {
   "product": "OCC(Br)CF",
   "barrier": 56,
   "reaction_energy": 1,
   "error": 1
  },
  {
   "product": "F.OC/C=C/Br",
   "barrier": 62,
   "reaction_energy": 17,
   "error": 1,
   "type": "loss of hydrogen fluoride"
  },
  {
   "product": "F.O/C=C/CBr",
   "barrier": 65,
   "reaction_energy": 11,
   "error": 1,
   "type": "loss of hydrogen fluoride"
  },
  {
   "product": "F.O/C=C\\CBr",
   "barrier": 69,
   "reaction_energy": 10,
   "error": 1,
   "type": "loss of hydrogen fluoride"
  },
  {
   "product": "F.O=CCCBr",
   "barrier": 69,
   "reaction_energy": 4,
   "error": 1,
   "type": "loss of hydrogen fluoride"
  },
  {
   "product": "C=C(F)CBr.O",
   "barrier": 76,
   "reaction_energy": 13,
   "error": 1,
   "type": "loss of water"
  },
  {
   "product": "C=O.FCCBr",
   "barrier": 102,
   "reaction_energy": 23,
   "error": 1,
   "type": "loss of formaldehyde"
  }
 ]
}

---

{
 "reactant": "C/C(=C\\F)N(Br)C#N",
 "reactions_kcal_mol": [
  {
   "product": "C/C(=N\\C#N)C(F)Br",
   "barrier": 21,
   "reaction_energy": -33,
   "error": 2,
   "type": "[1,3] shift of a group"
  },
  {
   "product": "C/C(=N\\Br)C(F)C#N",
   "barrier": 47,
   "reaction_energy": -18,
   "error": 1,
   "type": "[1,3] shift of a group"
  },
  {
   "product": "C=C=CF.N=C=NBr",
   "barrier": 66,
   "reaction_energy": 38,
   "error": 1
  }
 ]
}